Partners for C#CCC(N)=O: lowest computed barriers found (electronic energies, gas phase; reactants and products apart; from a machine-learned potential, ±0.6 kcal/mol)

| partner | products | barrier (kcal/mol) | reaction energy (kcal/mol) |
|---|---|---|---|
| methanethiol | C#CCC(=N)O.CS | 17 | 12 |
| dimethylborane | C=C(CC(N)=O)B(C)C | 7 | -48 |
| hydrazine | C#CCC(N)(O)NN | 35 | 1 |
| formic acid | NC(=O)C/C=C/OC=O | 37 | -25 |
| isoprene | CC1=CCC=C(CC(N)=O)C1 | 26 | -60 |
| trimethylamine | C#C/C=C(\N)O.CN(C)C | 20 | 17 |